Easiest computed reactions found for COC(=O)OCC=O, by partner (gas phase, electronic energies; reactants and products apart; closed-shell steps only)

trimethylphosphine: COC(C)(OCC=O)OP(C)C, barrier 92.1 ± 0.8 kcal/mol, ΔE -2.8 ± 0.8 kcal/mol
dimethylamine: COC(=O)N(C)C.O=CCO, barrier 29.7 ± 0.8 kcal/mol, ΔE -8.8 ± 0.8 kcal/mol
trimethylamine: COC(=O)OCCO.[CH]N(C)C, barrier 46.1 ± 0.9 kcal/mol, ΔE 37.1 ± 0.8 kcal/mol
formic acid: COC(O)(OC=O)OCC=O, barrier 17.1 ± 0.5 kcal/mol, ΔE 9.7 ± 0.4 kcal/mol
phosphaethene: COC(=O)O/C=C/OPC, barrier 24.2 ± 0.7 kcal/mol, ΔE -24.9 ± 0.7 kcal/mol
water: COC(=O)O.O=CCO, barrier 53.0 ± 0.4 kcal/mol, ΔE -0.7 ± 0.4 kcal/mol
phenol: CO[C@](O)(OCC=O)[C@H]1C=CC=CC1=O, barrier 38.2 ± 0.6 kcal/mol, ΔE 20.3 ± 0.6 kcal/mol
nitrone: COC(=O)OCC1OCN(C)O1, barrier 6.2 ± 0.8 kcal/mol, ΔE -20.9 ± 0.9 kcal/mol
formonitrile oxide: COC1(OCC=O)OC=NO1, barrier 25.8 ± 0.8 kcal/mol, ΔE -19.3 ± 0.8 kcal/mol
ammonia: COC(N)=O.O=CCO, barrier 34.0 ± 0.6 kcal/mol, ΔE -3.8 ± 0.6 kcal/mol